Isomers by computed energy, kJ/mol (electronic energies, gas phase; best shapes found; ±3 kJ/mol)

C=CCc1cccc([N+]#N)c1 < C=C[C@@H]1[C@@H]2C=CC([N+]#N)=C[C@H]12 < N#[N+][C@@]12C=C[C@H]3C(=C1)C[C@H]3C2
0, 138, 259